Isomers by computed energy, kcal/mol (gas phase, electronic energies; best shapes found; ±0.6 kcal/mol)

OC1=NC=CCCC1 < O[C@@]12C[C@@H]1CCC=N2 < C=CC/C(O)=N\C=C < [O-][C@@]12C[C@@H]1CCC=[NH+]2
0.0, 18.6, 20.7, 52.2

---

C[C@@H]1CC[C@@H](CBr)C1 < C=C(CBr)CCCC < C[C@@H]1CC[C@]1(C)CBr
0.0, 15.8, 17.0